Computed reactant, transition state and product (gas phase, electronic energies; from a machine-learned potential, ±0.02 eV)

C#CCN(C)[N+](=O)[O-] → C=C=CO/[N+]([O-])=N/C ([3,3] sigmatropic shift)

14
reactant, positions in Å
C 0.9 0.3 0.8
N -0.3 -0.6 0.6
C -1.6 -0.0 0.4
N 0.0 -1.7 -0.3
O -1.0 -2.2 -0.9
O 1.2 -2.0 -0.5
C 1.1 1.1 -0.4
C 1.3 1.8 -1.3
H 1.7 -0.3 1.0
H 0.6 0.9 1.6
H -2.3 -0.7 0.5
H -1.6 0.5 -0.6
H -1.7 0.8 1.1
H 1.5 2.4 -2.2

14
transition state, 2.08 eV above the reactant
C -0.7 1.0 -0.9
N -0.4 -0.6 0.1
C -1.2 -0.6 1.3
N 0.9 -0.7 0.3
O 1.7 -0.7 -0.8
O 1.4 -0.8 1.4
C 0.5 1.4 -1.4
C 1.6 0.8 -1.5
H -1.4 0.6 -1.6
H -1.1 1.5 -0.0
H -2.2 -0.5 1.0
H -1.0 -1.6 1.8
H -0.8 0.2 2.0
H 2.6 0.9 -1.8

14
product, 0.71 eV relative to the reactant
C -0.4 2.4 -0.8
N -0.3 -1.5 0.0
C -1.1 -1.7 1.2
N 0.7 -0.8 0.3
O 1.5 -0.6 -0.8
O 1.0 -0.2 1.3
C 0.5 1.5 -1.1
C 1.4 0.6 -1.4
H -1.3 2.5 -1.3
H -0.2 3.1 0.1
H -1.9 -2.4 0.9
H -0.5 -2.1 2.0
H -1.5 -0.8 1.5
H 2.2 0.8 -2.1

Bond lengths, start to saddle to product (Å; atoms in order): C1-N2 1.46, 1.85, 4.02; O6-C8 3.93, 3.28, 2.85